Isomers by computed energy, kcal/mol (gas phase, electronic energies; best shapes found; machine-learned potential, ±0.6 kcal/mol)

C=C(F)C(C)OC(=O)F < C/C=C(/F)COC(=O)F < C[C@@H]1O[C@H](F)OC=C1F < C=C/C(F)=C\OC(O)F < C[C@@H]1O[C@H](F)[C@]1(F)C=O
0.0, 2.1, 17.3, 25.3, 28.2